[1,2] hydrogen shift, calculated (gas phase, electronic energies; closed-shell steps only)

(barrier, reaction energy; kJ/mol)
- C[C@H](NO)NS[C@@H](N)S → C[C@@H](NS[C@@H](N)S)[NH2+][O-]: 448 ± 3, 73 ± 3
- CCC(=O)C1=NNSC1C → CC/C([O-])=C1\[NH+]=NSC1C: 236 ± 3, 54 ± 3
- C=CC(C)(C)CN=C → [CH]NCC(C)(C)C=C: 346 ± 2, 145 ± 2
- NC[C@H]1CCC(=O)[C@H](F)O1 → NCC1CCC([O-])=C(F)[OH+]1: 362 ± 3, 296 ± 3
- FC1=C=[PH]=C1Cl → FC1=CP=C1Cl: 130 ± 2, -124 ± 2
- CC1=C(N)C(=O)C1C → CC1=C(C)C([O-])C1=[NH2+]: 307 ± 2, 183 ± 2
- O=C(Br)C1=NC[C@H]2O[C@@H]12 → [O-]/C(Br)=C1/[NH+]=C[C@H]2O[C@@H]12: 246 ± 3, 34 ± 3
- C=C1SC1C#CBr → C=C1S/C1=C\[C]Br: 312 ± 2, 145 ± 9
- C[C@H](NO)[C@](C)(Cl)SN → C[C@H]([NH2+][O-])[C@](C)(Cl)SN: 204 ± 3, 76 ± 3
- CCC(=C=NS)CN → CCC(=C=[NH+][S-])CN: 226 ± 2, 65 ± 2
- C/C=C/C(=N\C)OC → [CH2-]/[NH+]=C(\C=C\C)OC: 334 ± 2, 175 ± 2
- NC(S)/C(Cl)=C/SC#CO → NC(S)/C(Cl)=C/[S+]=C=C[O-]: 244 ± 3, 45 ± 3